Lowest calculated barriers found (electronic energies, gas phase; products apart; closed-shell steps only; ±0.7 kcal/mol)

reaction, barrier, reaction energy (kcal/mol)
CCOC(=C=O)OCF>>C=C.O=CC(=O)OCF  32.8  -17.8
CCOC(=C=O)OCF>>CCO[C@@]1(C=O)O[C@@H]1F  39.5  -13.2
CCOC(=C=O)OCF>>CCOC#CO.O=CF  63.8  23.8
C#CC(C)(C=C=NN)SC>>C=C=C(C)C=C=NN.C=S  40.2  21.2
C#CC(C)(C=C=NN)SC>>C#C/C(C)=C/C=N\N.C=S  40.4  9.5
C#CC(C)(C=C=NN)SC>>C#CC(C)(CC#[N+][NH-])SC  60.7  8.5
C#CC(C)(C=C=NN)SC>>C#CC(C)(/C=C\N=N)SC  62.1  -5.0
C#CC(C)(C=C=NN)SC>>C#CC(=C)SC.C#CNN  68.3  40.0